Isomers, calculated energies in kcal/mol (electronic energies, gas phase; best shapes found; ±0.6 kcal/mol)

CS[SiH](C)C(C)(C)C < C[SiH](CS)C(C)(C)C < CSC[SiH2]C(C)(C)C
0.0, 16.1, 27.2

---

CN1CCC(C=O)C1 < CC1=COCN(C)C1 < CN1CC/C(=C\O)C1 < C=C(C=O)CN(C)C
0.0, 7.5, 7.6, 14.6